Isomers, calculated energies in eV (electronic energies, gas phase; best shapes found; machine-learned potential, ±0.03 eV)

| isomer | energy |
|---|---|
| Cc1ccc(COCS)cc1 | 0.00 |
| CC1=C[C@@H]2SCOC[C@H]2C=C1 | 0.67 |
| SCOCC1=C[C@@H]2C[C@@H]2C=C1 | 1.60 |

| isomer | energy |
|---|---|
| CC1CCS(=O)(=O)COC1 | 0.00 |
| C=C(C)CCS(=O)(=O)CO | 0.37 |
| C=C(C)COCS(C)(=O)=O | 0.70 |
| C=S1(=O)COCC(C)CO1 | 2.38 |
| CC1(C)COC=S(C)(=O)O1 | 2.69 |
| CC1COC=S(C)(=O)OC1 | 2.76 |
| C=C(C)COCS(=C)(=O)O | 2.76 |
| C=C1COC[SH](C)(=O)OC1 | 3.61 |

| isomer | energy |
|---|---|
| CCC[C@]1(O)[C@H](C)CC[C@H]1O | 0.00 |
| CCC[C@]1(O)[C@H](C)CO[C@@H]1C | 0.34 |
| C=C(C)[C@@](O)(CCC)[C@@H](C)O | 0.67 |

| isomer | energy |
|---|---|
| C=NC(/C=C/C)=C/SC | 0.00 |
| C/C=C/C1=NCC1SC | 0.00 |
| CC/C=C1\N=CC1SC | 0.32 |